Calculated relative energies of isomers, kcal/mol (gas phase, electronic energies; best shapes found; machine-learned potential)

| isomer | energy |
|---|---|
| CCC/C(C)=C(/C)N | 0.0 |
| C=C(N)C(C)CCC | 0.4 ± 0.6 |
| C=C(CCC)C(C)N | 5.7 ± 0.6 |
| CCC[C@]1(C)C[C@@H]1N | 11.6 ± 0.6 |

| isomer | energy |
|---|---|
| N=Cc1ccco1 | 0.0 |
| N=C=C/C=C\C=O | 22.7 ± 0.5 |
| N=C=C1C=CCO1 | 33.8 ± 0.5 |
| N=CC#CCC=O | 36.2 ± 0.5 |

| isomer | energy |
|---|---|
| CC1(C)CNCCO1 | 0.0 |
| CC(C)C1NCCO1 | 0.4 ± 0.6 |
| C=CNC(O)C(C)C | 3.8 ± 0.6 |
| CC(C)/C=N/CCO | 6.0 ± 0.6 |
| CC(C)/C=N\CCO | 8.9 ± 0.6 |
| CC(C)=COCCN | 14.0 ± 0.6 |
| C=NC(OC)C(C)C | 16.5 ± 0.6 |

| isomer | energy |
|---|---|
| CN=C=C=C1C=CC=C1C | 0.0 |
| C=C1C=CCC1=C=C=NC | 2.1 ± 0.8 |
| CN=C=C1CC2=C1CC=C2 | 16.8 ± 0.8 |

| isomer | energy |
|---|---|
| C/C=C1\[SiH](S)CC1(C)C | 0.0 |
| C/C=C/C(C)(C)C[SiH]=S | 1.1 ± 0.6 |
| C/C=C(\[SiH]=S)C(C)(C)C | 2.6 ± 0.6 |
| CC[C@]12S[Si@H]1CC2(C)C | 10.9 ± 0.6 |

| isomer | energy |
|---|---|
| BCCC(C)(C)C#N | 0.0 |
| CC1(C)CCN2BC21 | 3.3 ± 0.6 |
| BC1=NCCC1(C)C | 5.9 ± 0.6 |
| BCC1(C)C=NCC1 | 8.6 ± 0.6 |
| [BH2-]=C1[NH+]=CCC1(C)C | 12.6 ± 0.6 |
| BC(C)(N=C)C(=C)C | 34.0 ± 0.6 |

| isomer | energy |
|---|---|
| CC1(O)C=CSC1=N | 0.0 |
| Cc1ccsc1NO | 27.8 ± 0.6 |
| CC1=CCSC12NO2 | 45.6 ± 0.6 |
| C[C@H]1C=CS[C@@]12NO2 | 49.7 ± 0.6 |

| isomer | energy |
|---|---|
| N#CC1C(N=C=S)S1=S | 0.0 |
| N=CSSN=C=C=C=S | 22.3 ± 0.7 |
| S=C1NC2SSN=C=C12 | 29.6 ± 0.6 |
| S=CNC(=S)C#CN=S | 41.9 ± 2.1 |

| isomer | energy |
|---|---|
| N#CC(=C=CCl)C(=O)Br | 0.0 |
| N#C/C(C#CCl)=C(\O)Br | 15.2 ± 0.6 |
| N=C(Br)C(=C=O)C#CCl | 19.9 ± 0.6 |
| N=C=C(C#CCl)C(=O)Br | 20.4 ± 0.6 |
| N=C1OC(Br)=C1C#CCl | 42.1 ± 0.6 |
| O=C(Br)C1(C#CCl)C=N1 | 42.3 ± 0.6 |

| isomer | energy |
|---|---|
| C[C@@H](O)[C@]1(O)CCNC1=O | 0.0 |
| C=C[C@](O)(C(N)=O)[C@@H](C)O | 12.4 ± 0.7 |
| C=C[C@](O)(C(=N)O)[C@@H](C)O | 30.1 ± 0.7 |
| C=C[C@@]1(O)[C@@H](C)O[C@]1(N)O | 36.1 ± 0.7 |